Loss of ethylene, calculated (gas phase, no zero-point energy; products apart; closed-shell steps only; ±0.6 kcal/mol)

(barrier, reaction energy; kcal/mol)
C#CCC(=S)SCC | C#CCC(=S)S.C=C | 49.2 | +29.1
C=C=C(CC)C(C)F | C=C.CC#CC(C)F | 59.9 | +27.2
CCOC(N)(OC)SC | C=C.COC(N)(O)SC | 69.4 | +17.6
CCN(N)[C@H](C[C@H](O)Br)OC | C=C.CO[C@@H](C[C@H](O)Br)NN | 73.5 | +23.3
CC/N=C(\C)C(C)(O)F | C=C.CC(=N)C(C)(O)F | 73.6 | +21.5
CCN[Si](C)(O)[SiH2]C | C=C.C[SiH2][Si](C)(N)O | 76.7 | +18.1